Calculated reactions (electronic energies, gas phase; relative to separate molecules; from a machine-learned potential, ±0.8 kcal/mol)

reaction, barrier (kcal/mol)
CC(Br)C#CN.O=C(Cl)P1CO1 -> CC(Br)C#CNC(=O)P1CO1.Cl | 17.1
CC(Br)C#CN.O=C(Cl)P1CO1 -> C[C@H](Br)C(=C=N)[C@](O)(Cl)P1CO1 | 20.7
CC(Br)C#CN.O=C(Cl)P1CO1 -> CC(Br)=C=C(N)OC(Cl)P1CO1 | 41.0